[R]C1=CC(=O)NC1=O with acetate (addition): calculated barriers for 8 substituents R (gas phase, electronic energies; relative to the pair in contact; lowest routes found; ±1 kcal/mol)

R = propargyl: C#CCC1=CC(=O)NC1=O.CC(=O)[O-] → C#CCC1(OC(C)=O)C=C([O-])NC1=O

barrier, kcal/mol
CC(=O)[O-].COCC1=CC(=O)NC1=O → COCC1(OC(C)=O)C=C([O-])NC1=O: 10.2
CC(=O)[O-].COC(=O)C1=CC(=O)NC1=O → COC(=O)C1(OC(C)=O)C=C([O-])NC1=O: 10.6
C#CCC1=CC(=O)NC1=O.CC(=O)[O-] → C#CCC1(OC(C)=O)C=C([O-])NC1=O: 12.7
CC(=O)C1=CC(=O)NC1=O.CC(=O)[O-] → CC(=O)OC1(C(C)=O)C=C([O-])NC1=O: 13.4
CC(=O)[O-].COC1=CC(=O)NC1=O → COC1(OC(C)=O)C=C([O-])NC1=O: 15.8
CC(=O)[O-].CP(C)C1=CC(=O)NC1=O → CC(=O)OC1(P(C)C)C=C([O-])NC1=O: 17.5
CC(=O)[O-].CC(C)C1=CC(=O)NC1=O → CC(=O)OC1(C(C)C)C=C([O-])NC1=O: 17.7
CC(=O)[O-].CC1=CC(=O)NC1=O → CC(=O)OC1(C)C=C([O-])NC1=O: 19.7